Isomers by computed energy, kcal/mol (gas phase, no zero-point energy; best shapes found)

CC[C@@H]1C[C@@](C)(O)S1 < CCC[C@@H]1S[C@@]1(C)O < CC/C=C/C(C)(O)S
0.0, 1.4 ± 0.6, 5.5 ± 0.6

C[C@@H]1[C@@H](C)CSC[C@@H]1N < C[C@H]1[C@@H](N)CSC1(C)C < C=C(C)[C@@H](C)[C@@H](N)CS
0.0, 1.1 ± 0.6, 18.6 ± 0.6

O=C(S)C(F)(Cl)CBr < O=C(S)C(F)(Br)CCl < O=C(S)CC(F)(Cl)Br < OC(=S)CC(F)(Cl)Br < O/C(S)=C/C(F)(Cl)Br
0.0, 0.9 ± 0.6, 2.1 ± 0.6, 3.8 ± 0.6, 19.5 ± 0.6

C=C[Si](C)(NC)OC < C=C[SiH](OC)N(C)C < C=C[SiH](C)N(C)OC
0.0, 17.9 ± 0.6, 76.6 ± 0.6

C=C1[C@@H](CN)ON[C@]1(C)Br < C/C(=C\C=N)C(C)(Br)NO < C=C(/C=C\N)C(C)(Br)NO < C[C@@](Br)(NO)[C@H]1C[C@@H]1C=N < C[C@@](Br)(NO)C1=C[C@@H](N)C1
0.0, 3.5 ± 0.7, 4.3 ± 0.7, 10.1 ± 0.7, 15.8 ± 0.7

C/C(N)=N\NS/C(C)=N/N < CC(=S)N(N)C(C)(N)N=N < CC(=N)NNS/C(C)=N/N < C=C1SNNC(C)(N)N1N < C=C(N)NNS/C(C)=N/N < C[C@@]12SN1N[C@@](C)(N)N2N < C=C(NN)SNNC(C)=N
0.0, 0.6 ± 0.7, 3.5 ± 0.7, 9.2 ± 0.7, 9.8 ± 0.7, 11.5 ± 0.7, 13.9 ± 0.8

CC(=O)NCC(=O)NO < CC(=O)NC/C(O)=N/O < CC1=NCC(O)(NO)O1 < CC1(O)NC/C(=N/O)O1 < C=C(O)NCC(=O)NO
0.0, 4.7 ± 0.6, 16.9 ± 0.6, 20.0 ± 0.6, 27.2 ± 0.6

C=C1BS1 < [BH2-]=CC#[S+] < S=C1BC1
0.0, 9.1 ± 2.0, 42.3 ± 2.0

CCCC1CS1 < C=C(S)CCC < CC/C=C/CS < CCC/C=C/S < SCC1CCC1
0.0, 2.1 ± 0.4, 3.4 ± 0.4, 3.8 ± 0.4, 8.3 ± 0.4

C=C(C)C/C(=N\C)C(O)=S < C/N=C1\CC(C)COC1=S < C/N=C(/C=S)CC(C)C=O
0.0, 2.6 ± 0.7, 10.9 ± 0.7